Calculated start, saddle point and product (gas phase, electronic energies; ±0.6 kcal/mol)

NC1(F)NCCO1 → F.N=C1NCCO1 (loss of hydrogen fluoride)

14
reactant, positions in Å
N 0.43 1.94 -0.91
C 0.32 0.56 -0.63
F 1.15 -0.17 -1.53
N 0.69 0.20 0.71
C -0.01 -1.06 0.94
C -1.33 -0.74 0.25
O -0.96 0.13 -0.82
H 0.04 2.11 -1.83
H 1.40 2.23 -0.93
H 1.69 0.12 0.79
H -0.13 -1.25 2.00
H 0.48 -1.91 0.46
H -1.83 -1.62 -0.16
H -2.00 -0.21 0.92

14
transition state, 20.5 kcal/mol above the reactant
N 0.53 1.86 -1.04
C 0.07 0.79 -0.39
F 1.84 -0.26 -1.18
N 0.52 0.35 0.80
C -0.07 -0.99 0.95
C -1.39 -0.77 0.22
O -1.07 0.26 -0.75
H 0.04 2.00 -1.91
H 1.52 1.69 -1.20
H 1.53 0.35 0.80
H -0.21 -1.25 1.99
H 0.55 -1.71 0.43
H -1.75 -1.63 -0.33
H -2.17 -0.37 0.87

14
product, -10.8 kcal/mol relative to the reactant
N 0.51 1.60 -1.23
C -0.05 0.67 -0.56
F 2.88 1.50 -0.31
N 0.50 0.05 0.52
C -0.21 -1.20 0.76
C -1.57 -0.81 0.22
O -1.28 0.17 -0.80
H -0.09 1.95 -1.96
H 2.05 1.70 -0.77
H 1.50 0.14 0.62
H -0.24 -1.44 1.82
H 0.22 -2.03 0.21
H -2.12 -1.62 -0.24
H -2.18 -0.33 0.98

Bond lengths, start to saddle to product (Å; atoms in order): N1–H9 1.01, 1.02, 1.61; C2–F3 1.43, 2.21, 3.05; F3–H9 2.48, 1.98, 0.96


C=NC(O)C1(F)CC1 → C=NCC/C(F)=C/O

16
reactant, positions in Å
C -1.39 0.63 2.08
N -1.43 0.21 0.89
C -0.37 -0.68 0.46
O -0.91 -1.60 -0.45
C 0.72 0.13 -0.19
F 1.35 0.91 0.75
C 0.61 0.71 -1.55
C 1.58 -0.42 -1.27
H -2.15 1.32 2.43
H -0.61 0.32 2.79
H 0.06 -1.23 1.29
H -1.74 -1.22 -0.75
H 1.02 1.70 -1.68
H -0.28 0.49 -2.12
H 2.63 -0.17 -1.22
H 1.33 -1.40 -1.64

16
transition state, 68.4 kcal/mol above the reactant
C -1.50 -0.98 0.82
N -1.10 -0.21 -0.14
C -0.45 1.08 0.22
O -0.90 1.62 1.42
C 1.01 0.73 0.22
F 1.25 -0.06 1.32
C 1.50 0.08 -1.07
C 0.41 -0.87 -1.33
H -1.58 -0.63 1.84
H -1.75 -2.01 0.59
H -0.68 1.78 -0.58
H -0.31 1.31 2.12
H 1.61 0.84 -1.84
H 2.47 -0.38 -0.88
H 0.45 -1.84 -0.86
H -0.17 -0.81 -2.24

16
product, -6.7 kcal/mol relative to the reactant
C -1.81 -1.47 0.06
N -1.27 -0.97 -0.97
C 0.25 1.87 0.75
O 0.24 2.32 2.04
C 0.82 0.74 0.35
F 1.42 -0.03 1.31
C 0.89 0.16 -1.01
C 0.15 -1.18 -1.12
H -2.88 -1.33 0.23
H -1.25 -2.05 0.80
H -0.26 2.51 0.05
H 0.70 1.67 2.58
H 0.44 0.87 -1.71
H 1.93 0.02 -1.29
H 0.55 -1.88 -0.37
H 0.33 -1.60 -2.11

Changing bonds at start, saddle and product (Å; atoms numbered as listed): N2–C3 1.45, 1.49, 3.65; C5–C8 1.48, 2.31, 2.51; N2–C8 3.76, 2.04, 1.45


CCC(C)/C(C)=C/SC → C.C=C(C=S)C(C)CC (loss of methane)

25
reactant, positions in Å
C 0.58 -2.74 0.86
C 1.40 -1.46 0.75
C 0.60 -0.19 1.04
C 1.55 1.01 1.15
C -0.51 0.13 0.07
C -1.57 1.06 0.58
C -0.51 -0.35 -1.19
S -1.71 0.04 -2.43
C -1.41 1.81 -2.68
H 0.14 -2.83 1.85
H 1.20 -3.62 0.69
H -0.24 -2.76 0.14
H 1.86 -1.39 -0.24
H 2.22 -1.50 1.47
H 0.13 -0.32 2.02
H 2.29 0.84 1.94
H 2.08 1.15 0.21
H 1.02 1.93 1.38
H -2.47 1.01 -0.04
H -1.84 0.79 1.61
H -1.22 2.09 0.60
H 0.25 -1.04 -1.51
H -2.05 2.11 -3.50
H -0.37 1.98 -2.95
H -1.66 2.38 -1.79

25
transition state, 67.2 kcal/mol above the reactant
C 0.53 -2.92 0.76
C 1.39 -1.69 0.58
C 0.67 -0.38 0.88
C 1.63 0.81 0.76
C -0.55 -0.13 0.01
C -1.53 0.81 0.44
C -0.57 -0.49 -1.33
S -1.69 0.16 -2.38
C -1.47 2.73 -1.54
H 0.12 -2.97 1.77
H 1.10 -3.83 0.59
H -0.31 -2.92 0.07
H 1.81 -1.66 -0.43
H 2.25 -1.74 1.25
H 0.32 -0.43 1.91
H 2.48 0.69 1.44
H 2.01 0.89 -0.26
H 1.13 1.75 1.01
H -2.55 0.58 0.15
H -1.43 1.20 1.45
H -1.41 1.72 -0.42
H 0.26 -1.05 -1.74
H -1.25 2.65 -2.59
H -0.71 3.29 -1.00
H -2.49 3.06 -1.34

25
product, 14.8 kcal/mol relative to the reactant
C 0.31 -2.98 1.04
C 1.26 -1.87 0.61
C 0.66 -0.47 0.78
C 1.69 0.61 0.43
C -0.61 -0.29 -0.02
C -1.78 -0.00 0.58
C -0.51 -0.43 -1.47
S -1.71 -0.28 -2.57
C -1.15 3.54 -1.25
H 0.00 -2.84 2.08
H 0.79 -3.95 0.97
H -0.58 -3.00 0.43
H 1.56 -2.02 -0.43
H 2.18 -1.91 1.20
H 0.39 -0.35 1.83
H 2.57 0.51 1.06
H 2.01 0.53 -0.61
H 1.28 1.61 0.57
H -2.68 0.13 -0.01
H -1.85 0.10 1.65
H -1.20 2.56 -0.79
H 0.48 -0.66 -1.85
H -0.89 3.44 -2.30
H -0.39 4.14 -0.75
H -2.11 4.03 -1.15

Changing bonds at start, saddle and product (Å; atoms numbered as listed): C6–H21 1.09, 1.26, 2.96; S8–C9 1.81, 2.71, 4.08; C9–H21 3.30, 1.51, 1.09